Computed reactions, easiest found (electronic energies, gas phase; reactants and products apart; closed-shell steps only; from a machine-learned potential)

From CC(C)(P)CN.C[Si](C)(O)N=S

| product | reaction energy (kcal/mol) | barrier (kcal/mol) |
|---|---|---|
| CC(C)(P)CNSN[Si](C)(C)O | -40.9 ± 0.8 | 11.0 ± 0.8 |
| CC(C)(P)CN[Si](C)(C)O.N=S | -3.2 ± 2.2 | 27.0 ± 2.2 |

* * *

From C=C1NCCC=C1C

| product | reaction energy (kcal/mol) | barrier (kcal/mol) |
|---|---|---|
| CC1=CCCN=C1C | -3.3 ± 0.6 | 62.4 ± 0.6 |
| C=C1[NH2+]CC=C[C-]1C | 47.6 ± 0.6 | 64.3 ± 0.6 |
| CC1=C(C)NCC=C1 | 1.5 ± 0.6 | 68.0 ± 0.6 |
| C=C1N2CCCC12C | 26.1 ± 0.6 | 81.0 ± 2.1 |
| CC1=C2CC1CCN2 | 63.4 ± 0.6 | 85.4 ± 0.6 |

* * *

From CS[C@@]1(S)OC(=C=N)[C@H]1C

| product | reaction energy (kcal/mol) | barrier (kcal/mol) |
|---|---|---|
| CSC(=S)C(C)C(=O)C=N | -44.4 ± 0.7 | 30.4 ± 0.7 |
| CSC(=S)C(C)C(O)=C=N | -22.7 ± 0.7 | 32.8 ± 0.7 |
| CCC(=C=N)OC(=S)SC | -17.3 ± 0.7 | 70.4 ± 0.7 |

* * *

From CC(F)ON=C=S

| product | reaction energy (kcal/mol) | barrier (kcal/mol) |
|---|---|---|
| CC(=O)F.N#CS | -43.2 ± 0.5 | 26.6 ± 0.5 |
| CC(F)OC1=NS1 | -5.1 ± 0.5 | 37.9 ± 2.1 |
| CC=O.N#CSF | -5.0 ± 0.5 | 47.6 ± 0.5 |
| FC1CC(S)=NO1 | -16.4 ± 0.5 | 72.6 ± 0.5 |